Computed reactions, easiest found (gas phase, electronic energies; relative to the pair in contact; products in contact; ±0.9 kcal/mol)

Reactions of COS(=O)(=O)OCC(F)(F)F.[BH4-]
→ B.C.O=S(=O)([O-])OCC(F)(F)F: barrier 15 kcal/mol   energy change -29 kcal/mol
→ B.CC(F)(F)F.COS(=O)(=O)[O-]: barrier 26 kcal/mol   energy change -28 kcal/mol
→ CO[SH](=O)=O.[BH3-]OCC(F)(F)F: barrier 49 kcal/mol   energy change -21 kcal/mol
→ COS(=O)[O-].[BH3-][OH+]CC(F)(F)F: barrier 52 kcal/mol   energy change -27 kcal/mol
→ BOS([O-])(OC)OCC(F)(F)F.[H][H]: barrier 65 kcal/mol   energy change -6 kcal/mol

* * *

Reactions of C=[N+]([O-])[O-].CSCN=C=S
→ CSCN(C#[S+])CN([O-])[O-]: barrier 32 kcal/mol   energy change 19 kcal/mol
→ C[S-].O=[N+]([O-])CCN=C=S: barrier 34 kcal/mol   energy change 1 kcal/mol
→ C=[N+]([O-])OCN=C=S.C[S-]: barrier 41 kcal/mol   energy change 23 kcal/mol
→ C=N[O-].CS(=O)CN=C=S: barrier 53 kcal/mol   energy change 8 kcal/mol

* * *

Reactions of COS(=O)(=O)OCC(F)F.O=N[O-]
→ CON=O.O=S(=O)([O-])OCC(F)F: barrier 5 kcal/mol   energy change -32 kcal/mol
→ COS(=O)(=O)[O-].O=NOCC(F)F: barrier 41 kcal/mol   energy change -31 kcal/mol
→ COS(=O)(=O)OCC(F)(F)N([O-])O: barrier 51 kcal/mol   energy change 15 kcal/mol
→ C=O.O=NO.O=S([O-])OCC(F)F: barrier 56 kcal/mol   energy change -19 kcal/mol
→ COON=O.O=S([O-])OCC(F)F: barrier 63 kcal/mol   energy change 43 kcal/mol
→ COS(=O)[O-].O=NOOCC(F)F: barrier 65 kcal/mol   energy change 54 kcal/mol
→ O=NO.O=S1([O-])(OCC(F)F)CO1: barrier 75 kcal/mol   energy change 31 kcal/mol

* * *

Reactions of COS(=O)(=O)OCC(C)C.[NH2-]
→ N.[CH2-]OS(=O)(=O)OCC(C)C: barrier 7 kcal/mol   energy change -2 kcal/mol
→ COS([O-])(ON)OCC(C)C: barrier 43 kcal/mol   energy change 20 kcal/mol
→ COS(=O)OCC(C)C.N[O-]: barrier 59 kcal/mol   energy change 28 kcal/mol